Calculated barriers for different R in [R]CS(=O)(=O)Cl with borohydride (gas phase, electronic energies; relative to the pair in contact; products in contact; lowest routes found; from a machine-learned potential)

R = propynyl: CC#CCS(=O)(=O)Cl.[BH4-] → B.CC#CC.O=S([O-])Cl

| R | barrier (kcal/mol) | reaction energy (kcal/mol) |
|---|---|---|
| propynyl | 19.4 ± 0.6 | -25.8 ± 0.6 |
| ethynyl | 19.8 ± 0.6 | -28.9 ± 0.6 |
| 2-furyl | 20.3 ± 0.8 | -26.3 ± 0.8 |
| 4-methoxyphenyl | 20.9 ± 1.0 | -21.9 ± 1.1 |
| benzyl | 21.4 ± 0.9 | -24.0 ± 0.9 |
| allyl | 22.2 ± 0.7 | -23.7 ± 0.6 |
| chloro | 22.9 ± 0.6 | -29.5 ± 0.5 |
| cyclobutyl | 23.2 ± 0.7 | -22.4 ± 0.7 |